Calculated reaction path (gas phase, no zero-point energy; machine-learned potential, ±0.6 kcal/mol)

C/C=C1\NCCCO1 → CCC1=NCCCO1 ([1,3] hydrogen shift)

19
reactant, positions in Å
C 1.38 -1.57 2.04
C 0.03 -1.36 1.44
C -0.28 -0.39 0.56
N 0.55 0.65 0.16
C 0.63 0.95 -1.27
C -0.76 0.82 -1.90
C -1.80 0.79 -0.79
O -1.54 -0.34 0.04
H 1.47 -1.14 3.04
H 1.61 -2.63 2.12
H 2.18 -1.13 1.42
H -0.78 -2.00 1.75
H 1.44 0.61 0.62
H 1.00 1.98 -1.36
H 1.34 0.30 -1.78
H -0.84 -0.11 -2.46
H -0.96 1.65 -2.58
H -1.77 1.70 -0.20
H -2.80 0.64 -1.18

19
transition state, 53.7 kcal/mol above the reactant
C 1.03 -1.58 1.97
C -0.09 -0.55 1.94
C -0.43 -0.08 0.63
N 0.37 0.92 0.31
C 0.62 1.34 -1.07
C -0.26 0.53 -2.01
C -1.60 0.29 -1.35
O -1.42 -0.51 -0.16
H 1.44 -1.66 2.98
H 0.71 -2.58 1.67
H 1.85 -1.29 1.32
H -0.94 -0.83 2.56
H 0.73 0.76 1.49
H 1.67 1.21 -1.30
H 0.39 2.41 -1.14
H -0.40 1.05 -2.96
H 0.19 -0.44 -2.22
H -2.07 1.23 -1.06
H -2.28 -0.28 -1.97

19
product, -16.4 kcal/mol relative to the reactant
C 0.58 -1.79 1.96
C 0.12 -0.34 1.98
C -0.03 0.22 0.60
N 0.72 1.16 0.18
C 0.59 1.60 -1.21
C -0.10 0.57 -2.08
C -1.35 0.11 -1.36
O -1.01 -0.43 -0.08
H 0.67 -2.17 2.98
H -0.13 -2.42 1.42
H 1.55 -1.88 1.48
H -0.85 -0.27 2.48
H 0.83 0.29 2.51
H 1.58 1.82 -1.58
H 0.03 2.54 -1.22
H -0.36 0.98 -3.06
H 0.56 -0.29 -2.24
H -2.04 0.94 -1.22
H -1.87 -0.69 -1.89

Bond lengths, start to saddle to product (Å; atoms in order): N4–H13 1.01, 1.24, 2.49; C2–H13 2.57, 1.61, 1.09


C=C(C)O/C=N/CCC → C#CC.CCCNC=O

22
reactant, positions in Å
C 0.98 -0.52 2.47
C 0.07 -1.47 2.26
C -0.12 -2.68 3.12
O -0.87 -1.52 1.24
C -0.96 -0.64 0.23
N -0.26 0.39 0.05
C -0.55 1.17 -1.14
C 0.66 1.25 -2.05
C 0.39 2.10 -3.28
H 1.63 -0.64 3.32
H 1.08 0.33 1.84
H -1.12 -2.69 3.55
H -0.01 -3.58 2.53
H 0.61 -2.69 3.93
H -1.77 -0.96 -0.43
H -1.40 0.75 -1.70
H -0.83 2.17 -0.83
H 0.95 0.24 -2.35
H 1.50 1.66 -1.48
H 0.13 3.12 -3.00
H -0.45 1.70 -3.86
H 1.26 2.14 -3.93

22
transition state, 49.7 kcal/mol above the reactant
C 0.96 -0.38 2.24
C 0.26 -1.45 2.33
C 0.02 -2.75 2.99
O -1.10 -1.56 1.19
C -1.22 -0.72 0.26
N -0.54 0.40 0.17
C -0.60 1.24 -0.99
C 0.69 1.20 -1.79
C 0.60 2.02 -3.07
H 1.81 -0.27 2.90
H 0.21 0.45 0.95
H -0.97 -2.79 3.44
H 0.09 -3.57 2.28
H 0.77 -2.88 3.76
H -1.95 -0.93 -0.52
H -1.44 0.91 -1.62
H -0.82 2.27 -0.68
H 0.92 0.16 -2.02
H 1.51 1.57 -1.16
H 0.35 3.06 -2.85
H -0.18 1.63 -3.72
H 1.54 2.01 -3.61

22
product, 9.9 kcal/mol relative to the reactant
C 1.62 0.29 2.41
C 1.13 -0.77 2.69
C 0.53 -2.06 3.03
O -1.95 -1.98 0.93
C -1.85 -1.12 0.07
N -0.95 -0.12 0.07
C -0.80 0.84 -1.01
C 0.54 0.73 -1.71
C 0.68 1.77 -2.81
H 2.07 1.22 2.18
H -0.29 -0.10 0.83
H -0.52 -1.93 3.29
H 0.57 -2.74 2.18
H 1.06 -2.51 3.87
H -2.51 -1.09 -0.81
H -1.61 0.67 -1.72
H -0.93 1.85 -0.62
H 0.65 -0.28 -2.11
H 1.34 0.86 -0.97
H 0.55 2.78 -2.42
H -0.07 1.62 -3.59
H 1.66 1.72 -3.29

Changing bonds at start, saddle and product (Å; atoms numbered as listed): C1–H11 1.07, 1.71, 2.51; C2–O4 1.39, 1.77, 3.75; N6–H11 2.23, 1.08, 1.01


CC(=N)C(=C(C)C)C(C)O → C=C(C)/C(=C(/C)N)C(C)O ([1,5] hydrogen shift)

25
reactant, positions in Å
C -0.24 -1.16 -2.34
C -0.86 -0.25 -1.31
N -1.98 0.35 -1.44
C -0.11 -0.11 -0.03
C 0.72 0.92 0.18
C 0.98 1.97 -0.87
C 1.46 1.18 1.46
C -0.46 -1.20 0.97
C -1.48 -0.71 1.98
O 0.65 -1.71 1.69
H 0.71 -0.74 -2.67
H -0.89 -1.29 -3.20
H -0.02 -2.14 -1.91
H -2.39 0.13 -2.35
H 0.47 1.77 -1.81
H 2.06 2.05 -1.06
H 0.65 2.94 -0.52
H 1.19 2.17 1.84
H 2.53 1.20 1.28
H 1.25 0.44 2.23
H -0.92 -2.02 0.40
H -2.36 -0.32 1.46
H -1.06 0.09 2.58
H -1.78 -1.53 2.63
H 1.34 -1.92 1.06

25
transition state, 29.4 kcal/mol above the reactant
C -0.87 -1.65 -1.91
C -0.64 -0.24 -1.42
N -0.75 0.75 -2.29
C -0.22 -0.00 -0.08
C 0.42 1.21 0.21
C 0.25 2.35 -0.62
C 1.47 1.31 1.29
C -0.23 -1.17 0.88
C -0.77 -0.82 2.26
O 1.05 -1.78 1.08
H -0.15 -2.36 -1.52
H -0.81 -1.67 -3.00
H -1.86 -1.99 -1.63
H -0.72 0.43 -3.25
H -0.00 1.72 -1.79
H 0.97 3.15 -0.47
H -0.77 2.71 -0.74
H 1.09 1.92 2.11
H 2.33 1.83 0.89
H 1.78 0.35 1.68
H -0.90 -1.93 0.47
H -1.80 -0.47 2.18
H -0.18 -0.05 2.74
H -0.75 -1.71 2.89
H 1.51 -1.77 0.23

25
product, -0.7 kcal/mol relative to the reactant
C -0.94 -1.52 -2.05
C -0.49 -0.23 -1.42
N -0.54 0.83 -2.32
C -0.12 -0.08 -0.12
C 0.38 1.23 0.38
C -0.39 2.32 0.37
C 1.79 1.27 0.91
C -0.18 -1.22 0.86
C -0.73 -0.81 2.22
O 1.11 -1.80 1.11
H -0.73 -2.39 -1.43
H -0.43 -1.65 -3.00
H -2.01 -1.48 -2.26
H -0.29 0.59 -3.26
H -0.10 1.68 -2.00
H -0.02 3.27 0.74
H -1.41 2.29 0.00
H 2.04 2.27 1.27
H 2.49 1.00 0.12
H 1.93 0.55 1.71
H -0.84 -1.99 0.46
H -1.74 -0.42 2.12
H -0.11 -0.04 2.67
H -0.74 -1.68 2.88
H 1.54 -1.88 0.26

Bond lengths, start to saddle to product (Å; atoms in order): C6–H15 1.09, 1.36, 2.47; N3–H15 2.86, 1.31, 1.01